Isomers, calculated energies in eV (gas phase, electronic energies; best shapes found; ±0.03 eV)

| isomer | energy |
|---|---|
| C=CN1C(C)=C(Cl)CC1C | 0.00 |
| C[C@@H]1C=C(Cl)[C@@]2(C)[C@@H](C)N12 | 0.44 |
| C=CC/C(Cl)=C(/C)NC=C | 0.79 |

| isomer | energy |
|---|---|
| CC1=CC2=NCBC2N1 | 0.00 |
| CC#CC1=NCBC1N | 1.24 |
| B/C=N\C(C#CC)=C\N | 1.52 |
| C=NC1(C#CC)[BH-]2[NH2+]C21 | 2.15 |
| CC=C=C=NCBC=N | 2.30 |

| isomer | energy |
|---|---|
| CC1=CC=C(CCl)C(=O)C1 | 0.00 |
| CC1C=C/C(=C\Cl)C(=O)C1 | 0.22 |
| O=C1C[C@@H]2C[C@@H]2C=C1CCl | 0.57 |
| C=C/C=C\C(=C/Cl)C(=C)O | 1.64 |
| C[C@@H]1CC(=O)C2=C[C@@H]1[C@@H]2Cl | 2.83 |

| isomer | energy |
|---|---|
| CCB(C)C[SiH2]SC | 0.00 |
| CCBC(C)[SiH2]SC | 0.67 |
| CCB(CC)[SiH2]SC | 0.99 |

| isomer | energy |
|---|---|
| C=C1CC(=O)/C(=C/C)O1 | 0.00 |
| C=C1CC2=C(O1)C(C)O2 | 2.58 |
| C=C1C=C=C(C(C)O)O1 | 2.64 |

| isomer | energy |
|---|---|
| C=C1SCCC1(C)F | 0.00 |
| C=CC(C)(F)C(C)=S | 0.76 |
| C=CC(C)(F)C(=C)S | 0.97 |

| isomer | energy |
|---|---|
| CC1C[OH+][BH-]1C(C)(C)C | 0.00 |
| CC(BC(C)(C)C)CO | 0.01 |
| BC(C)(CO)C(C)(C)C | 0.50 |
| [BH3-]C(C)(C=[OH+])C(C)(C)C | 0.95 |

| isomer | energy |
|---|---|
| C/C(Cl)=N/CN=C=S | 0.00 |
| C/C(=N\CCl)SC#N | 0.42 |
| C=NC(C)(Cl)SC#N | 0.56 |

| isomer | energy |
|---|---|
| CC1=C(C(C)[SiH3])COC1=S | 0.00 |
| CC1=C(C(C)[SiH3])OCC1=S | 0.13 |
| C/C=C(/CO[SiH3])C(C)=C=S | 0.50 |
| C/C(C=S)=C(/C=O)C(C)[SiH3] | 0.90 |
| CC(=C=S)/C(CO)=C(/C)[SiH3] | 1.54 |
| CC(=C=S)[C@@]1([C@H](C)[SiH3])CO1 | 1.97 |

| isomer | energy |
|---|---|
| C=CN(O)C(C)=S | 0.00 |
| C=C1SCCN1O | 0.13 |
| CC1=[N+]([O-])C(C)S1 | 0.36 |
| C=C([S-])/[N+](O)=C/C | 0.96 |
| C=CN(O)C(=C)S | 0.98 |